Computed reactions, easiest found (electronic energies, gas phase; reactants and products apart; closed-shell steps only; from a machine-learned potential)

**C#N.C=C/C=C/CCl**
* ClCC1C=CCN=C1, activation energy 120 ± 2 kJ/mol   ΔE -93 ± 2 kJ/mol
* C/C=C\C(C#N)CCl, activation energy 151 ± 2 kJ/mol   ΔE -101 ± 2 kJ/mol
* N#CC/C=C\CCCl, activation energy 152 ± 2 kJ/mol   ΔE -104 ± 2 kJ/mol
* N=CCC=C=CCCl, activation energy 187 ± 2 kJ/mol   ΔE 25 ± 2 kJ/mol
* C=C=CC(C=N)CCl, activation energy 197 ± 2 kJ/mol   ΔE 27 ± 2 kJ/mol
* C=CC(/C=C/Cl)N=C, activation energy 204 ± 2 kJ/mol   ΔE 17 ± 2 kJ/mol
* C/C=C/C(C#N)CCl, activation energy 247 ± 2 kJ/mol   ΔE -108 ± 2 kJ/mol
* N#CC/C=C/CCCl, activation energy 259 ± 2 kJ/mol   ΔE -110 ± 2 kJ/mol
**C/C(=C/c1ccco1)C(=O)O**
* C/C=C/c1ccco1.O=C=O, activation energy 278 ± 2 kJ/mol   ΔE -23 ± 2 kJ/mol
* CC1(Cc2ccco2)OC1=O, activation energy 283 ± 2 kJ/mol   ΔE 110 ± 2 kJ/mol
* C[C@@]1(O)C(=O)[C@@H]1c1ccco1, activation energy 366 ± 2 kJ/mol   ΔE 201 ± 2 kJ/mol
**C=C/C=C/CN.O=CO**
* NC[C@@H]1C=CC[C@H](O)O1, activation energy 143 ± 3 kJ/mol   ΔE -49 ± 3 kJ/mol
* NCC/C=C\CC(=O)O, activation energy 178 ± 3 kJ/mol   ΔE -106 ± 3 kJ/mol
* NCC/C=C/CC(=O)O, activation energy 285 ± 3 kJ/mol   ΔE -108 ± 3 kJ/mol
**Br.C=C(C)/C=C/C**
* CC(C)=CC(C)Br, activation energy 62 ± 2 kJ/mol   ΔE -79 ± 2 kJ/mol
* C/C=C/C(C)(C)Br, activation energy 95 ± 2 kJ/mol   ΔE -78 ± 2 kJ/mol
* C=C(C)C(Br)CC, activation energy 126 ± 2 kJ/mol   ΔE -73 ± 2 kJ/mol
* CC/C=C(\C)CBr, activation energy 135 ± 2 kJ/mol   ΔE -68 ± 2 kJ/mol
* C=C(C)CC(C)Br, activation energy 145 ± 2 kJ/mol   ΔE -69 ± 2 kJ/mol
* C/C=C/C(C)CBr, activation energy 163 ± 2 kJ/mol   ΔE -64 ± 2 kJ/mol
**C/C=C\S(C)(=O)=O.O=CO**
* CC(C=S(C)(=O)O)OC=O, activation energy 157 ± 3 kJ/mol   ΔE 104 ± 3 kJ/mol
* CC1C=S(C)(=O)OC(O)O1, activation energy 193 ± 3 kJ/mol   ΔE 146 ± 3 kJ/mol
* CC(C=S(C)(=O)O)C(=O)O, activation energy 247 ± 3 kJ/mol   ΔE 46 ± 3 kJ/mol
**C=C/C=C/F.NO**
* CC(/C=C/F)[NH2+][O-], activation energy 113 ± 2 kJ/mol   ΔE 2 ± 2 kJ/mol
* C=CC(CF)[NH2+][O-], activation energy 126 ± 2 kJ/mol   ΔE 4 ± 2 kJ/mol
* C/C=C\C(F)NO, activation energy 139 ± 2 kJ/mol   ΔE -96 ± 2 kJ/mol
* C/C=C\C(F)ON, activation energy 194 ± 2 kJ/mol   ΔE -94 ± 2 kJ/mol
* C=CCC(F)ON, activation energy 224 ± 2 kJ/mol   ΔE -99 ± 2 kJ/mol
* NOCC/C=C/F, activation energy 237 ± 2 kJ/mol   ΔE -53 ± 2 kJ/mol
**C/C(=C/c1ccc(Cl)cc1)[N+](=O)[O-]**
* CC1=[N+]([O-])OC2C=C(Cl)C=CC2=C1, activation energy 159 ± 4 kJ/mol   ΔE 97 ± 4 kJ/mol
* CC1=[N+]([O-])OC1c1ccc(Cl)cc1, activation energy 201 ± 4 kJ/mol   ΔE 64 ± 4 kJ/mol
* C/C(=C/c1ccc(Cl)cc1)ON=O, activation energy 214 ± 4 kJ/mol   ΔE -13 ± 4 kJ/mol
**C#C/C=C/C=C.C=C/C=C/OC**
* C#C[C@@H]1C=CC[C@@H](C=C)[C@@H]1OC, activation energy 102 ± 2 kJ/mol   ΔE -132 ± 2 kJ/mol
**C=C/C=C\C(F)F.NN**
* F.NNC/C=C\C=C\F, activation energy 125 ± 3 kJ/mol   ΔE -5 ± 3 kJ/mol
**C=C(C)Cc1ccccc1.S**
* CC(C)(S)Cc1ccccc1, activation energy 182 ± 3 kJ/mol   ΔE -88 ± 3 kJ/mol
* CC(CS)Cc1ccccc1, activation energy 216 ± 4 kJ/mol   ΔE -80 ± 3 kJ/mol
* C=C(C)C[C@@H]1C=CC=C[C@H]1S, activation energy 265 ± 4 kJ/mol   ΔE 57 ± 3 kJ/mol
**C=C/C=C/CO.c1c[nH]cn1**
* OC[C@@H]1C=CC[C@@H]2N=CN[C@@H]21, activation energy 141 ± 3 kJ/mol   ΔE -87 ± 3 kJ/mol
* OCC/C=C\Cc1cnc[nH]1, activation energy 176 ± 3 kJ/mol   ΔE -97 ± 3 kJ/mol
* C=C[C@@H](CCO)[C@@H]1C=NC=N1, activation energy 199 ± 3 kJ/mol   ΔE -19 ± 3 kJ/mol
* OCC/C=C/CC1C=NC=N1, activation energy 234 ± 3 kJ/mol   ΔE -26 ± 3 kJ/mol
* C/C=C/C(CO)n1ccnc1, activation energy 295 ± 3 kJ/mol   ΔE -81 ± 3 kJ/mol
**C=CC.C=CO**
* CC(C)CC=O, activation energy 115 ± 1 kJ/mol   ΔE -140 ± 1 kJ/mol
* CCCCC=O, activation energy 125 ± 1 kJ/mol   ΔE -135 ± 1 kJ/mol
* C=CCC(C)O, activation energy 162 ± 1 kJ/mol   ΔE -100 ± 1 kJ/mol
* C=CCCCO, activation energy 163 ± 8 kJ/mol   ΔE -81 ± 1 kJ/mol
* C=COC(C)C, activation energy 198 ± 1 kJ/mol   ΔE -78 ± 1 kJ/mol
* C=COCCC, activation energy 239 ± 1 kJ/mol   ΔE -68 ± 1 kJ/mol